Isomers, calculated energies in kcal/mol (gas phase, no zero-point energy; best shapes found; ±0.6 kcal/mol)

isomer,energy
CC(=O)C1=CC(CO)O1,0.0
CC(=C=O)O/C=C/CO,12.1
CC1=C2O[C@@H](CO)[C@@H]2O1,58.4

isomer,energy
O=C1OONN1CF,0.0
O=[NH+]CN(F)C(=O)[O-],18.4
O=C1OONCN1F,33.2

isomer,energy
C[C@@]1(C=O)N=CC[C@H]1N,0.0
C[C@@]1(C=O)NC=C[C@H]1N,4.5
N[C@@H]1CC(=C=O)[C@@H](N)C1,6.8
C=C1[C@@H](N)C=CN[C@@H]1O,9.8
C=C(C=O)C(N)CC=N,14.7

isomer,energy
CC1(O)CN(O)C=CN1,0.0
CC1(O)CN(O)CC=N1,0.9
CC(=O)CN(O)CC=N,9.1
CC(C)(O)/N=C\CN=O,24.6

isomer,energy
C[C@@H]1S[C@H](Cl)NC1=O,0.0
CC(C=O)SC(=N)Cl,25.5
C[C@@H]1S[C@H](Cl)N2O[C@H]12,69.0

isomer,energy
CCC1=NNC(C)O1,0.0
C=CO/C(CC)=N\N,22.9
CC[C@@]1(N=N)O[C@@H]1C,32.3
C=CO/C(=C\C)NN,36.9